Computed reactions, easiest found (gas phase, electronic energies; reactants and products apart; from a machine-learned potential, ±0.02 eV)

{"reactant": "O=C(O)CCC(=O)O.c1cc[nH]c1", "reactions_ev": [{"product": "O=C(O)CCC(=O)OC1CC=CN1", "barrier": 1.32, "reaction_energy": 0.15, "type": "addition"}, {"product": "O=C(O)CCC(=O)OC1C=CNC1", "barrier": 1.55, "reaction_energy": 0.31, "type": "addition"}, {"product": "O=C(O)CC[C@@]1(O)O[C@@H]2C=C[C@H]1N2", "barrier": 1.84, "reaction_energy": 1.29, "type": "[4+2] cycloaddition"}, {"product": "O=C(O)CCC(O)(O)n1cccc1", "barrier": 2.37, "reaction_energy": 0.04, "type": "addition"}]}

---

{"reactant": "CC[C@@](C)(S)[C@H](N)O", "reactions_ev": [{"product": "CCC(C)(S)C=O.N", "barrier": 1.65, "reaction_energy": 0.46, "type": "loss of ammonia"}, {"product": "CCC(C)(S)C=N.O", "barrier": 2.58, "reaction_energy": 0.59, "type": "loss of water"}, {"product": "CC.CC(=S)C(N)O", "barrier": 3.1, "reaction_energy": 0.83, "type": "loss of ethane"}, {"product": "CC[C@@]1(C)S[C@H]1N.O", "barrier": 3.99, "reaction_energy": 0.51, "type": "loss of water"}, {"product": "CCC(C)S.N=CO", "barrier": 4.21, "reaction_energy": 0.56}]}